Computed activation energies (electronic energies, gas phase; closed-shell steps only; ±0.5 kcal/mol)

From N=C(S)C1(O)CS1
* NC(=S)C1(O)CS1, activation energy 33 kcal/mol  ([1,3] hydrogen shift)
* N=C(S)C(=O)CS, activation energy 35 kcal/mol
* N=C(S)/C(O)=C\S, activation energy 55 kcal/mol
* CSC(=O)C(=N)S, activation energy 83 kcal/mol

* * *

From CCN(NC)C(C)(C)C
* C=C.CNNC(C)(C)C, activation energy 70 kcal/mol  (loss of ethylene)
* C/C=N/C(C)(C)C.CN, activation energy 70 kcal/mol  (loss of methylamine)
* C[CH-][NH+](NC)C(C)(C)C, activation energy 81 kcal/mol  ([1,2] hydrogen shift)

* * *

From OC1([SiH3])CCCO1
* O=C([SiH3])CCCO, activation energy 41 kcal/mol
* O.[SiH2]=C1CCCO1, activation energy 64 kcal/mol  (loss of water)
* CCCOC(=O)[SiH3], activation energy 80 kcal/mol
* OCC/C=C(\O)[SiH3], activation energy 80 kcal/mol
* C=CCC(O)(O)[SiH3], activation energy 83 kcal/mol